Easiest reactions found, calculated (gas phase, electronic energies; reactants and products apart; closed-shell steps only; from a machine-learned potential)

Reactions of CC(C)C1CN1.CNC

| product | barrier (kJ/mol) | reaction energy (kJ/mol) | kind |
|---|---|---|---|
| CC(C)C(N)CN(C)C | 238 ± 3 | -127 ± 3 |  |


Reactions of NOC(F)C=O.NOC(O)S

| product | barrier (kJ/mol) | reaction energy (kJ/mol) | kind |
|---|---|---|---|
| NO[C@H](S)O[C@@H](O)[C@@H](F)ON | 162 ± 3 | -62 ± 3 | addition |


Reactions of C=C(CC)COC=S

| product | barrier (kJ/mol) | reaction energy (kJ/mol) | kind |
|---|---|---|---|
| C=C(CC)CSC=O | 137 ± 2 | -49 ± 2 | [3,3] sigmatropic shift |
| C=C(C=O)CC.C=S | 290 ± 2 | 80 ± 2 |  |
| C=C1CO[C@H](S)[C@H]1C | 298 ± 2 | -19 ± 2 |  |
| C=C(CO)CCC=S | 364 ± 2 | 28 ± 2 |  |


Reactions of COC(=O)C1=NSSC1

| product | barrier (kJ/mol) | reaction energy (kJ/mol) | kind |
|---|---|---|---|
| COC(=O)C1=CS[SH+][N-]1 | 220 ± 3 | 154 ± 3 | hydrogen shift |
| COC(=O)/C(C=S)=N/S | 248 ± 9 | 115 ± 3 |  |
| COC(=O)C(C=S)N=S | 287 ± 3 | 192 ± 9 |  |
| C[N+]1=C(C(=O)[O-])CSS1 | 291 ± 3 | 83 ± 3 | [1,4] shift of a group |
| C=O.O=C=C1CSSN1 | 315 ± 3 | 246 ± 3 | loss of formaldehyde |
| C=O.O[C]C1=NSSC1 | 444 ± 3 | 351 ± 3 | loss of formaldehyde |